CC(=O)CC[Si](C)(C)Cl with 10 partners: lowest computed barriers found (gas phase, electronic energies; reactants and products apart; closed-shell steps only; machine-learned potential)

| partner | products | barrier (kJ/mol) | reaction energy (kJ/mol) |
|---|---|---|---|
| silane | CC(CC[Si](C)(C)Cl)O[SiH3] | 160 ± 3 | -155 ± 3 |
| vinyl alcohol | CC(O)(CC=O)CC[Si](C)(C)Cl | 76 ± 4 | -83 ± 4 |
| hydrogen sulfide | CC(O)(S)CC[Si](C)(C)Cl | 161 ± 3 | -32 ± 3 |
| dimethylborane | CB(C)OC(C)CC[Si](C)(C)Cl | 19 ± 4 | -214 ± 4 |
| 1,3-butadiene | C=CC(C)OC(=C)CC[Si](C)(C)Cl | 219 ± 9 | -4 ± 4 |
| methanol | CC(=O)CC[Si](C)(C)O.CCl | 280 ± 3 | -20 ± 3 |
| acetic acid | CC(=O)OC(C)(O)CC[Si](C)(C)Cl | 45 ± 4 | -39 ± 4 |
| hydrogen cyanide | C/C=N\[C@]1(C)CC[Si@](C)(Cl)O1 | 198 ± 3 | -136 ± 3 |
| hydrogen chloride | CC(O)(Cl)CC[Si](C)(C)Cl | 92 ± 3 | -35 ± 3 |
| hydrogen fluoride | CC(O)(F)CC[Si](C)(C)Cl | 138 ± 3 | -38 ± 3 |